Calculated reactions, lowest barriers found (gas phase, no zero-point energy; reactants and products apart; closed-shell steps only)

{
  "reactant": "CC1C=NN(C)CN1C",
  "reactions_kj_mol": [
    {
      "product": "C/C=C\\N=N\\C.C=NC",
      "barrier": 223,
      "reaction_energy": 142,
      "error": 3,
      "type": "retro-[4+2] cycloaddition"
    },
    {
      "product": "C=C/C=N\\N(C)CNC",
      "barrier": 291,
      "reaction_energy": 83,
      "error": 3
    },
    {
      "product": "C/N=C/N(C)C(C)C=N",
      "barrier": 303,
      "reaction_energy": -51,
      "error": 3
    },
    {
      "product": "C=NCN(C)C(C)C=N",
      "barrier": 323,
      "reaction_energy": 9,
      "error": 3
    },
    {
      "product": "CC1C=N[NH+](C)[CH-]N1C",
      "barrier": 352,
      "reaction_energy": 247,
      "error": 3,
      "type": "[1,2] hydrogen shift"
    },
    {
      "product": "C/N=N/C=C(/C)N(C)C",
      "barrier": 436,
      "reaction_energy": 56,
      "error": 3
    }
  ]
}

---

{
  "reactant": "C=C/N=C(/C)CF",
  "reactions_kj_mol": [
    {
      "product": "CC1(CF)CC=N1",
      "barrier": 158,
      "reaction_energy": 13,
      "error": 2,
      "type": "ring closure (ring of 4)"
    },
    {
      "product": "C=C(C)/N=C\\CF",
      "barrier": 248,
      "reaction_energy": 6,
      "error": 2,
      "type": "[1,5] shift of a group"
    },
    {
      "product": "C/C=N/C(C)=C/F",
      "barrier": 256,
      "reaction_energy": -11,
      "error": 2,
      "type": "[1,5] hydrogen shift"
    },
    {
      "product": "CC1(F)CCC=N1",
      "barrier": 264,
      "reaction_energy": -111,
      "error": 2
    },
    {
      "product": "C=CNC(=C)CF",
      "barrier": 280,
      "reaction_energy": 2,
      "error": 2,
      "type": "[1,3] hydrogen shift"
    }
  ]
}

---

{
  "reactant": "C[C@@H]1CC(=O)[C@@H](C)SN1",
  "reactions_kj_mol": [
    {
      "product": "C/C=C(\\O)CC(C)N=S",
      "barrier": 206,
      "reaction_energy": 155,
      "error": 9
    },
    {
      "product": "C=CNSC(C)C(=C)O",
      "barrier": 236,
      "reaction_energy": 113,
      "error": 3
    },
    {
      "product": "CC1=C(O)CC(C)NS1",
      "barrier": 309,
      "reaction_energy": 37,
      "error": 3,
      "type": "[1,3] hydrogen shift"
    },
    {
      "product": "C=CCC(=O)C(C)SN",
      "barrier": 310,
      "reaction_energy": 73,
      "error": 3
    },
    {
      "product": "C=CSNC(C)CC=O",
      "barrier": 360,
      "reaction_energy": 106,
      "error": 3
    }
  ]
}

---

{
  "reactant": "CC1(C)C=CN=N1",
  "reactions_kj_mol": [
    {
      "product": "CC1=NN=CC1C",
      "barrier": 162,
      "reaction_energy": -25,
      "error": 2,
      "type": "[1,5] shift of a group"
    },
    {
      "product": "Cc1ccnn1C",
      "barrier": 172,
      "reaction_energy": -98,
      "error": 2,
      "type": "[1,5] shift of a group"
    },
    {
      "product": "CC12CC=NN1C2",
      "barrier": 319,
      "reaction_energy": 59,
      "error": 2
    }
  ]
}

---

{
  "reactant": "COC#CN(C)[SiH2]O",
  "reactions_kj_mol": [
    {
      "product": "COC1[C]N(C)[SiH2]O1",
      "barrier": 130,
      "reaction_energy": -13,
      "error": 2
    },
    {
      "product": "COC=C=[N+](C)[SiH2][O-]",
      "barrier": 132,
      "reaction_energy": 56,
      "error": 3,
      "type": "[1,5] hydrogen shift"
    },
    {
      "product": "CO[C@@H]1[C]N(C)[Si@H]1O",
      "barrier": 147,
      "reaction_energy": -40,
      "error": 2
    },
    {
      "product": "C=[N+](/[C-]=C/OC)[SiH2]O",
      "barrier": 212,
      "reaction_energy": 85,
      "error": 3,
      "type": "[1,4] hydrogen shift"
    },
    {
      "product": "C=[O+]/[C-]=C/N(C)[SiH2]O",
      "barrier": 231,
      "reaction_energy": 165,
      "error": 2,
      "type": "[1,4] hydrogen shift"
    }
  ]
}

---

{
  "reactant": "FC#CS.F[C@@H]1O[C@H]1F",
  "reactions_kj_mol": [
    {
      "product": "O[C@@H](F)[C@H](F)SC#CF",
      "barrier": 186,
      "reaction_energy": -140,
      "error": 3
    },
    {
      "product": "F[C@@H]1O[C@@](F)([C]S)[C@H]1F",
      "barrier": 205,
      "reaction_energy": -79,
      "error": 3
    }
  ]
}